Calculated reactions, lowest barriers found (gas phase, electronic energies; products apart; ±0.5 kcal/mol)

From C=CC(S)C=O
  C=C[C@H]1S[C@@H]1O   energy change 5 kcal/mol, barrier 39 kcal/mol
  C[C@H]1S[C@@H]1C=O   energy change -9 kcal/mol, barrier 54 kcal/mol
  C[C@H]1S[C@H]1C=O   energy change -7 kcal/mol, barrier 55 kcal/mol
  O=CC1(S)CC1   energy change 1 kcal/mol, barrier 60 kcal/mol
  SC1C=CCO1   energy change -1 kcal/mol, barrier 61 kcal/mol
  C=CC=S.[C-]#[O+].[H][H]   energy change 30 kcal/mol, barrier 61 kcal/mol
  C=C/C(S)=C\O   energy change 2 kcal/mol, barrier 66 kcal/mol
  C=CC=S.C=O   energy change 24 kcal/mol, barrier 72 kcal/mol